Easiest reactions found, calculated (gas phase, no zero-point energy; relative to separate molecules; products apart, ions in contact; closed-shell steps only)

**CN1C(=O)ONCC1F**
1. CN1C(=O)[NH+]([O-])CC1F; ΔE = 24 ± 1 kcal/mol; Ea = 41 ± 1 kcal/mol
2. C/N=C/CNOC(=O)F; ΔE = 16 ± 1 kcal/mol; Ea = 45 ± 1 kcal/mol
3. CN1C=CNOC1=O.F; ΔE = 16 ± 1 kcal/mol; Ea = 56 ± 1 kcal/mol
4. CN(C(=O)O)C(F)C=N; ΔE = -29 ± 1 kcal/mol; Ea = 69 ± 2 kcal/mol
5. CN1[C@@H](F)CN2O[C@]21O; ΔE = 26 ± 1 kcal/mol; Ea = 78 ± 1 kcal/mol
6. CF.O=C1N=CCNO1; ΔE = 35 ± 1 kcal/mol; Ea = 94 ± 1 kcal/mol
7. C/N=C(\F)CNOC=O; ΔE = 19 ± 1 kcal/mol; Ea = 97 ± 1 kcal/mol

---

**CC(C#N)CCl**
1. C=C(C)C#N.Cl; ΔE = 16 ± 1 kcal/mol; Ea = 64 ± 1 kcal/mol
2. CC(Cl)CC#N; ΔE = -2 ± 1 kcal/mol; Ea = 82 ± 1 kcal/mol
3. C=CC#N.CCl; ΔE = 25 ± 1 kcal/mol; Ea = 84 ± 2 kcal/mol
4. C=CC.N#CCl; ΔE = 37 ± 1 kcal/mol; Ea = 85 ± 2 kcal/mol
5. CCC(Cl)C#N; ΔE = 3 ± 1 kcal/mol; Ea = 86 ± 1 kcal/mol
6. C/C=C\Cl.[C-]#[NH+]; ΔE = 44 ± 1 kcal/mol; Ea = 100 ± 1 kcal/mol
7. C=CCCl.[C-]#[NH+]; ΔE = 46 ± 1 kcal/mol; Ea = 103 ± 1 kcal/mol

---

**NC(O)(Cl)CSCO**
1. Cl.NC(=O)CSCO; ΔE = -5 ± 1 kcal/mol; Ea = 10 ± 1 kcal/mol
2. [Cl-].[NH2+]=C(O)CSCO; ΔE = -2 ± 1 kcal/mol; Ea = 11 ± 1 kcal/mol
3. Cl.N=C(O)CSCO; ΔE = 10 ± 1 kcal/mol; Ea = 19 ± 1 kcal/mol
4. N.O=C(Cl)CSCO; ΔE = 6 ± 1 kcal/mol; Ea = 35 ± 1 kcal/mol
5. NC(O)(CCl)SCO; ΔE = 3 ± 1 kcal/mol; Ea = 43 ± 1 kcal/mol
6. C=O.NC(O)(Cl)CS; ΔE = 18 ± 1 kcal/mol; Ea = 56 ± 1 kcal/mol
7. N=C(Cl)CSCO.O; ΔE = 13 ± 1 kcal/mol; Ea = 65 ± 1 kcal/mol

---

**C/N=C(/F)SCl.OC1=CN=NC1**
1. CNC(F)(SCl)n1cc(O)cn1; ΔE = -42 ± 1 kcal/mol; Ea = 21 ± 1 kcal/mol
2. CN1[C@@](F)(SCl)N2C[C@]1(O)C=N2; ΔE = -5 ± 1 kcal/mol; Ea = 30 ± 1 kcal/mol
3. C=NC(F)SCl.Oc1cn[nH]c1; ΔE = -18 ± 1 kcal/mol; Ea = 42 ± 2 kcal/mol

---

**OCC/C=[O+]/c1ccccc1**
1. CC/[O+]=C\Oc1ccccc1; ΔE = -12 ± 1 kcal/mol; Ea = 91 ± 1 kcal/mol

---

**CC1=C2SC12.FC1=CONC1**
1. CC1=CS[C@@]12[C@@H]1ONC[C@@]12F; ΔE = -69 ± 1 kcal/mol; Ea = -1 ± 1 kcal/mol

---

**NCO[N+](=O)[O-].NN**
1. N=[NH2+].NCO.O=N[O-]; ΔE = 6 ± 1 kcal/mol; Ea = 43 ± 1 kcal/mol

---

**N#CCO[N+](=O)[O-]**
1. N#CC=O.O=NO; ΔE = -16 ± 1 kcal/mol; Ea = 44 ± 1 kcal/mol
2. C=C=NO[N+](=O)[O-]; ΔE = 55 ± 1 kcal/mol; Ea = 72 ± 2 kcal/mol

---

**C#CC(C#N)Cc1ccc(C)cc1**
1. C#CC=C=NC1C=C(C)C=CC1=C; ΔE = 55 ± 1 kcal/mol; Ea = 63 ± 1 kcal/mol

---

**CC(=C=O)C(C)(CO)CO**
1. CC1=C(O)OCC1(C)CO; ΔE = -12 ± 1 kcal/mol; Ea = 43 ± 1 kcal/mol
2. C[C@@H]1C(=O)OC[C@@]1(C)CO; ΔE = -34 ± 1 kcal/mol; Ea = 46 ± 1 kcal/mol
3. C/C(C=O)=C(/C)CO.C=O; ΔE = 18 ± 1 kcal/mol; Ea = 57 ± 1 kcal/mol
4. CC1(C=O)CC1(CO)CO; ΔE = 6 ± 1 kcal/mol; Ea = 62 ± 1 kcal/mol
5. C/C(CO)=C(/C)C(=O)CO; ΔE = -5 ± 1 kcal/mol; Ea = 76 ± 1 kcal/mol
6. CC1=C(O)CC1(CO)CO; ΔE = 9 ± 1 kcal/mol; Ea = 83 ± 1 kcal/mol
7. CC(CO)(CO)C1=C(O)C1; ΔE = 40 ± 1 kcal/mol; Ea = 97 ± 1 kcal/mol

---

**C=C(OF)C(=C)/C(C)=C/CC**
1. C=C1C(=O)C[C@@]1(C)[C@H](F)CC; ΔE = -88 ± 1 kcal/mol; Ea = 25 ± 2 kcal/mol